Computed reactions, easiest found (gas phase, no zero-point energy; reactants and products apart)

Start: CO[SiH2]N.CP(C)OCN
1. CO[SiH](N)OCN.CPC; barrier 155 ± 3 kJ/mol   ΔE = -93 ± 3 kJ/mol
2. CN.CO[SiH](N)OP(C)C; barrier 160 ± 3 kJ/mol   ΔE = -178 ± 3 kJ/mol
3. C.CO[SiH](N)P(C)OCN; barrier 304 ± 3 kJ/mol   ΔE = -23 ± 3 kJ/mol

* * *

Start: C=C=C/C(CF)=C(/C)O
1. C=C/C=C(/CF)C(C)=O; barrier 90 ± 3 kJ/mol   ΔE = -84 ± 3 kJ/mol
2. Cc1cc(CF)c(C)o1; barrier 192 ± 3 kJ/mol   ΔE = -162 ± 3 kJ/mol
3. C=C=CC(=C)C(=C)O.F; barrier 231 ± 3 kJ/mol   ΔE = 65 ± 3 kJ/mol
4. C=C(O)C1(CF)C=C1C; barrier 271 ± 3 kJ/mol   ΔE = 79 ± 3 kJ/mol

* * *

Start: C[C@]1(O)[C@H]2OCO[C@H]21
1. C/C(O)=C\C=O.C=O; barrier 203 ± 9 kJ/mol   ΔE = -36 ± 1 kJ/mol
2. C=[O+][CH-]C(C)(O)C=O; barrier 213 ± 1 kJ/mol   ΔE = 150 ± 1 kJ/mol
3. C[C@H](O)[C@@H]1[CH-][O+]=CO1; barrier 303 ± 9 kJ/mol   ΔE = 140 ± 1 kJ/mol
4. C=C1[C@@H]2OCO[C@H]12.O; barrier 332 ± 2 kJ/mol   ΔE = 120 ± 1 kJ/mol

* * *

Start: CN(O)C(=O)O.OC1(F)CNN1
1. C[NH+](O)C([O-])(O)N1CC(O)(F)N1; barrier 101 ± 4 kJ/mol   ΔE = 27 ± 4 kJ/mol
2. CN(O)C(=O)N1NCC1(O)F.O; barrier 188 ± 4 kJ/mol   ΔE = -8 ± 4 kJ/mol

* * *

Start: C=C(Cl)/C=C/OC#N
1. N#COC1C=C(Cl)C1; barrier 164 ± 2 kJ/mol   ΔE = 29 ± 2 kJ/mol
2. C#CC(=C)Cl.N=C=O; barrier 204 ± 2 kJ/mol   ΔE = 29 ± 2 kJ/mol
3. C/C(Cl)=C\[C]OC#N; barrier 277 ± 2 kJ/mol   ΔE = 186 ± 2 kJ/mol
4. C=C(Cl)/C=C/N=C=O; barrier 285 ± 2 kJ/mol   ΔE = -123 ± 2 kJ/mol
5. N#CC/C(Cl)=C/C=O; barrier 395 ± 2 kJ/mol   ΔE = -101 ± 2 kJ/mol

* * *

Start: CSC(C)C#COCN
1. C=N.CSC(C)C=C=O; barrier 84 ± 3 kJ/mol   ΔE = -40 ± 3 kJ/mol
2. CSC(C)C(=C=O)CN; barrier 145 ± 3 kJ/mol   ΔE = -137 ± 3 kJ/mol